Calculated reaction energies (electronic energies, gas phase; products apart; closed-shell steps only)

reaction, reaction energy (kJ/mol)
C=C(C)NNC12NN1C=C2F>>C=C(C)NNc1[nH]ncc1F  -304 ± 3
C=C(C)NNC12NN1C=C2F>>C=C(C)NNC1(C(=C)F)N=N1  -130 ± 3
CNN(P)C(O)O>>CNN(P)C=O.O  -14 ± 2
CNN(P)C(O)O>>C[NH2+]N([PH-])C(O)O  130 ± 2
CNN(P)C(O)O>>C=N.OC(O)NP  -16 ± 2
O=CPF>>O/C=P/F  9 ± 1
O=CPF>>FP1CO1  -54 ± 1
O=CPF>>O=C=PF.[H][H]  117 ± 1
O=CPF>>F.O=C=P  54 ± 1
O=CPF>>FC1OP1  86 ± 1
N=C(CN)C1=CCNC1>>[NH-]/C(CN)=C1/CC=[NH+]C1  200 ± 9
N=C(CN)C1=CCNC1>>C=N.N=C=C1CCNC1  151 ± 3
N=C(CN)C1=CCNC1>>C=NCC(=C)C(=N)CN  52 ± 3
N=C(CN)C1=CCNC1>>C=NC/C=C/C(=N)CN  58 ± 3
N=C(CN)C1=CCNC1>>C=N.N=CC1=CCNC1  110 ± 3
SCOC#CC1CCC1>>C=S.O=C=CC1CCC1  -50 ± 3
SCOC#CC1CCC1>>C=S.OC#CC1CCC1  77 ± 3
BrC1OC2=C1CC=N2>>O=C1N=CC/C1=C\Br  -239 ± 2
BrC1OC2=C1CC=N2>>Br[C@H]1OC2=NC=C[C@@H]21  -60 ± 2
BrC1OC2=C1CC=N2>>Br[C@H]1OC2=NC=C[C@H]21  -57 ± 2
BrC1OC2=C1CC=N2>>BrC12N=CCC1=CO2  -23 ± 2
CC[C@H]1[C@@H](C)CN[C@H]1N>>CC[C@@H]1C=NC[C@@H]1C.N  32 ± 3
CC[C@H]1[C@@H](C)CN[C@H]1N>>CC[C@H](C=N)[C@@H](C)CN  36 ± 3
CC[C@H]1[C@@H](C)CN[C@H]1N>>C=NC(N)C(CC)CC  61 ± 3
C[C@H]1C(=S)O[C@]1(C)F>>C/C=C(\C)F.O=C=S  -37 ± 2